Computed reactions, easiest found (gas phase, electronic energies; products apart; from a machine-learned potential)

{"reactant": "CC1(C)SC(=N)C1(C)O", "reactions_kcal_mol": [{"product": "CC(C)=C(C)O.N=C=S", "barrier": 45, "reaction_energy": 13, "error": 1, "type": "retro-[2+2] cycloaddition"}, {"product": "C=C(C)S/C(N)=C(\\C)O", "barrier": 56, "reaction_energy": 10, "error": 1}, {"product": "CC(C)(S)C(C)(O)C#N", "barrier": 62, "reaction_energy": -3, "error": 1}, {"product": "CC(=O)C(=N)SC(C)C", "barrier": 83, "reaction_energy": -3, "error": 1}]}

{"reactant": "CO/C=N/C1CO1", "reactions_kcal_mol": [{"product": "COC1N=CCO1", "barrier": 38, "reaction_energy": -18, "error": 1, "type": "[1,3] shift of a group"}, {"product": "COC/N=C\\C=O", "barrier": 48, "reaction_energy": -2, "error": 1}, {"product": "CO/C=N/CC=O", "barrier": 54, "reaction_energy": -17, "error": 2}, {"product": "COC1COC=N1", "barrier": 56, "reaction_energy": -22, "error": 1, "type": "[1,3] shift of a group"}, {"product": "CO/C=N/C(C)=O", "barrier": 62, "reaction_energy": -35, "error": 2}]}

{"reactant": "C[C@](O)(C#CCS)[C@@H](N)S", "reactions_kcal_mol": [{"product": "C[C@](O)(C#CCS)[C@@H]([NH3+])[S-]", "barrier": 31, "reaction_energy": 10, "error": 1, "type": "[1,3] hydrogen shift"}, {"product": "CC1(O)C(N)SC1[C-]1C[SH+]1", "barrier": 64, "reaction_energy": 33, "error": 2}, {"product": "C=C=C(S)[C@](C)(O)[C@@H](N)S", "barrier": 67, "reaction_energy": -2, "error": 2, "type": "[1,3] shift of a group"}, {"product": "C=C(C#CCS)C(N)S.O", "barrier": 68, "reaction_energy": 13, "error": 1, "type": "loss of water"}, {"product": "C#CCS.CC(=O)C(N)S", "barrier": 76, "reaction_energy": 12, "error": 1}, {"product": "C[C@]1([C@@H](N)S)C(O)=C1CS", "barrier": 83, "reaction_energy": 16, "error": 2}]}